Computed reactions, easiest found (electronic energies, gas phase; products apart; closed-shell steps only; machine-learned potential, ±0.5 kcal/mol)

{
 "reactant": "C=C(F)OC#N",
 "reactions_kcal_mol": [
  {
   "product": "C=C(F)N=C=O",
   "barrier": 68,
   "reaction_energy": -32,
   "type": "[1,3] shift of a group"
  },
  {
   "product": "C=C=O.N#CF",
   "barrier": 79,
   "reaction_energy": 13,
   "type": "loss of ketene"
  },
  {
   "product": "C#CF.N#CO",
   "barrier": 83,
   "reaction_energy": 44
  },
  {
   "product": "C#COC#N.F",
   "barrier": 89,
   "reaction_energy": 43,
   "type": "loss of hydrogen fluoride"
  }
 ]
}

{
 "reactant": "CC[S+]1[BH-](CO)C1/C=C(\\C)O",
 "reactions_kcal_mol": [
  {
   "product": "C=C(O)/C=C/[BH-](CO)[SH+]CC",
   "barrier": 46,
   "reaction_energy": 14
  },
  {
   "product": "CC[S+]1[BH-](CO)C1CC(C)=O",
   "barrier": 59,
   "reaction_energy": -8,
   "type": "[1,3] hydrogen shift"
  },
  {
   "product": "CCSC(/C=C(\\C)O)B(C)O",
   "barrier": 84,
   "reaction_energy": -49
  },
  {
   "product": "C.CC[S+]1[BH-](CO)C1C=C=O",
   "barrier": 94,
   "reaction_energy": 18,
   "type": "loss of methane"
  }
 ]
}

{
 "reactant": "C=C1OCC1(C)/C=C/C",
 "reactions_kcal_mol": [
  {
   "product": "C=C[C@@H]1[C@]2(C)CO[C@]12C",
   "barrier": 59,
   "reaction_energy": 13
  },
  {
   "product": "C=C[C@H]1[C@]2(C)CO[C@]12C",
   "barrier": 59,
   "reaction_energy": 14
  },
  {
   "product": "C=C(C)/C=C/C.C=C=O",
   "barrier": 60,
   "reaction_energy": 3,
   "type": "retro-[2+2] cycloaddition"
  },
  {
   "product": "C#COC/C(C)=C/CC",
   "barrier": 71,
   "reaction_energy": 25
  },
  {
   "product": "C#CC.CC1=C(C)OC1",
   "barrier": 75,
   "reaction_energy": 40
  },
  {
   "product": "C#COC/C(C)=C\\CC",
   "barrier": 81,
   "reaction_energy": 26
  },
  {
   "product": "C#CC(C)(/C=C/C)CO",
   "barrier": 88,
   "reaction_energy": 9
  }
 ]
}